Lowest calculated barriers found (gas phase, electronic energies; products apart; closed-shell steps only; from a machine-learned potential, ±0.03 eV)

Start: CC(C)(C)C(=O)C(=O)F

| product | barrier (eV) | reaction energy (eV) | kind |
|---|---|---|---|
| CC(C)(C)C(=O)F.[C-]#[O+] | 1.76 | -0.22 | loss of carbon monoxide |
| CC1(C)CC(=O)C1=O.F | 3.14 | 1.11 | loss of hydrogen fluoride |
| C=C(C)C.O=C=C(O)F | 3.34 | 2.91 |  |
| C=C(C)C.O=CC(=O)F | 3.36 | 1.30 |  |
| CC1(C)CC(O)(F)C1=O | 3.90 | 0.67 |  |

* * *

Start: C=C(CC)N(C)C1(C)CO1

| product | barrier (eV) | reaction energy (eV) | kind |
|---|---|---|---|
| C=C1CO1.CC/C(C)=N/C | 3.01 | 1.22 |  |
| C=C(CC)[NH+](C)C1(C)[CH-]O1 | 3.14 | 2.97 | [1,3] hydrogen shift |
| C=C(CC)NC.C=C1CO1 | 3.36 | 1.35 |  |